Loss of carbon monoxide, calculated (gas phase, no zero-point energy; products apart, ions in contact; closed-shell steps only; from a machine-learned potential)

(barrier, reaction energy; kJ/mol)
NC(N)=C=O>>N=CN.[C-]#[O+]  299 ± 1  -87 ± 1
NC1=C(C=O)CCC1>>NC1=CCCC1.[C-]#[O+]  422 ± 3  54 ± 2
C=COC=O>>CC=O.[C-]#[O+]  189 ± 1  -17 ± 1
O=C=C(Cl)OC(=O)[SiH3]>>O=C=C(Cl)O[SiH3].[C-]#[O+]  107 ± 2  -70 ± 2
C=C1SC(=O)C1C>>C=C1SC1C.[C-]#[O+]  268 ± 9  96 ± 2
C[S+](C(=O)CC(F)F)C(C)(C)C>>C[S+](CC(F)F)C(C)(C)C.[C-]#[O+]  312 ± 4  2 ± 4
O=C=C(F)C1(Cl)CC1>>FC1=C(Cl)CC1.[C-]#[O+]  250 ± 3  -63 ± 2
C=[N+]=NC(C)=O>>C=[N+]=NC.[C-]#[O+]  263 ± 2  16 ± 2
CP(CCN)C(=O)CC=O>>CP(CC=O)CCN.[C-]#[O+]  267 ± 3  4 ± 3